Easiest reactions found, calculated (gas phase, no zero-point energy; relative to separate molecules; from a machine-learned potential, ±0.7 kcal/mol)

Reactions of O=CO.OCCCN=C=S

| product | barrier (kcal/mol) | reaction energy (kcal/mol) |
|---|---|---|
| O=COC(=S)NCCCO | 20 | -6 |
| OCC/C=N/C(=S)C(O)O | 54 | 11 |
| OCC/C=N/C(=S)OCO | 58 | 13 |